Calculated reaction energies (electronic energies, gas phase; products apart; closed-shell steps only; from a machine-learned potential, ±0.6 kcal/mol)

{
 "reactant": "NSC12CP1C2",
 "reactions_kcal_mol": [
  {
   "product": "C=PC(=C)SN",
   "reaction_energy": 1.7
  },
  {
   "product": "NSP12=C(C1)C2",
   "reaction_energy": 32.1,
   "type": "[1,2] shift of a group"
  },
  {
   "product": "CC1(SN)C=P1",
   "reaction_energy": 10.9
  }
 ]
}

* * *

{
 "reactant": "C[C@@]1(S)CO[C@H]2N[C@H]21",
 "reactions_kcal_mol": [
  {
   "product": "CC1(S)COCC1=N",
   "reaction_energy": -14.9
  },
  {
   "product": "C[C@]12CN[C@H](OC1)S2",
   "reaction_energy": -19.7
  },
  {
   "product": "C[C@@]1(S)C=[O+][CH-][C@H]1N",
   "reaction_energy": 34.3
  },
  {
   "product": "CC1(S)COC(=N)C1",
   "reaction_energy": -28.4
  },
  {
   "product": "C[C@@](S)(CO)[C@H]1C=N1",
   "reaction_energy": 16.1
  },
  {
   "product": "C=C1CO[C@H]2N[C@@H]12.S",
   "reaction_energy": 23.0,
   "type": "loss of hydrogen sulfide"
  }
 ]
}